Calculated reactions, lowest barriers found (gas phase, no zero-point energy; reactants and products apart; closed-shell steps only)

Reactions of C=CP(C)Cl.C[C@H]1C[C@@H](S)S1
1. C[C@H]1C[C@@H](SCCP(C)Cl)S1; activation energy 206 ± 3 kJ/mol, energy change -101 ± 3 kJ/mol  (addition)

Reactions of CC=C=C1CN=CC1(O)O
1. CCC#CC/N=C\C(=O)O; activation energy 154 ± 3 kJ/mol, energy change -2 ± 3 kJ/mol
2. CC=C=C1CN=CC1=O.O; activation energy 181 ± 3 kJ/mol, energy change +10 ± 3 kJ/mol  (loss of water)
3. CC=C=CC/N=C\C(=O)O; activation energy 282 ± 3 kJ/mol, energy change -5 ± 3 kJ/mol

Reactions of CC(C)(C)SCCCl
1. C=CSC(C)(C)C.Cl; activation energy 254 ± 2 kJ/mol, energy change +77 ± 2 kJ/mol  (loss of hydrogen chloride)
2. C=C(C)C.SCCCl; activation energy 277 ± 2 kJ/mol, energy change +95 ± 2 kJ/mol
3. CC(Cl)SC(C)(C)C; activation energy 291 ± 3 kJ/mol, energy change -2 ± 2 kJ/mol
4. CC(C)C.S=CCCl; activation energy 300 ± 9 kJ/mol, energy change +105 ± 2 kJ/mol
5. C=CCl.CC(C)(C)S; activation energy 334 ± 2 kJ/mol, energy change +100 ± 2 kJ/mol

Reactions of C=C1/C(=N\SC)CC1O
1. C=C(C=O)/C(C)=N\SC; activation energy 330 ± 3 kJ/mol, energy change -61 ± 3 kJ/mol

Reactions of CC1BOCO1.CC1COBS1
1. CCBOCOB1OCC(C)S1; activation energy 193 ± 4 kJ/mol, energy change -206 ± 4 kJ/mol
2. C[C@H]1BOCS[C@H](C)COBO1; activation energy 206 ± 4 kJ/mol, energy change -86 ± 4 kJ/mol
3. COB[C@H](C)OB1OC[C@@H](C)S1; activation energy 232 ± 4 kJ/mol, energy change -185 ± 4 kJ/mol
4. COB[C@H](C)OB1OC[C@H](C)S1; activation energy 238 ± 4 kJ/mol, energy change -179 ± 4 kJ/mol
5. C[C@H](BO)OCC[C@H]1COBS1; activation energy 305 ± 4 kJ/mol, energy change -42 ± 4 kJ/mol

Reactions of CO/N=C/N(N)S
1. CO/N=C/N([NH3+])[S-]; activation energy 130 ± 2 kJ/mol, energy change +91 ± 2 kJ/mol  ([1,3] hydrogen shift)

Reactions of BC1C=C1O.C=C(F)N=C=O
1. C=C(F)/N=C1/OBCC=C1O; activation energy 34 ± 3 kJ/mol, energy change -407 ± 3 kJ/mol
2. B[C@H]1[C@@H]2C(=O)N=C(F)C[C@]12O; activation energy 58 ± 3 kJ/mol, energy change -284 ± 3 kJ/mol  ([4+2] cycloaddition)
3. B[C@H]1[C@@H]2CC(F)=NC(=O)[C@]12O; activation energy 67 ± 3 kJ/mol, energy change -291 ± 3 kJ/mol  ([4+2] cycloaddition)

Reactions of CNC1NC=C(C)O1
1. C/N=C\N/C=C(/C)O; activation energy 175 ± 2 kJ/mol, energy change +3 ± 2 kJ/mol
2. C/N=C/O/C(C)=C\N; activation energy 185 ± 3 kJ/mol, energy change +23 ± 2 kJ/mol
3. CN/C=N\CC(C)=O; activation energy 289 ± 2 kJ/mol, energy change -10 ± 2 kJ/mol